Loss of chloromethane, calculated (electronic energies, gas phase; products apart; closed-shell steps only; machine-learned potential, ±3 kJ/mol)

barrier, reaction energy in kJ/mol
COC(F)(Cl)N=O>>CCl.O=NC(=O)F  292  10
CN1CCC(Cl)(Cl)C1Cl>>CCl.ClC1(Cl)C=NCC1  305  50
CP(Cl)[C@@H]1CN=N[C@H]1CCl>>CCl.CP(Cl)C1C=NN=C1  324  73
CN(C(N)=S)C(F)Cl>>CCl.NC(=S)/N=C/F  377  69